Addition, calculated reaction energy (gas phase, electronic energies; relative to separate molecules; closed-shell steps only; ±0.8 kcal/mol)

reaction energy in kcal/mol
C=CCC(=O)O.c1c[nH]cn1>>C=CCC(=O)OC1N=CCN1  10.5
Br.C=Cc1ccc(F)cc1>>C=C[C@@]1(Br)C=C[C@@H](F)C=C1  17.8
C=CC(C)(C)C.F>>CC(F)C(C)(C)C  -16.8
C=C=C/C=C/N.NOC(N)F>>C=C/C=C\[C@H](N)N[C@@H](F)ON  -24.1
C=C.c1c[nH]cn1>>CCC1C=NC=N1  -11.3
C=Cc1ccc(Cl)cc1.N>>C=CC1=CC=C(Cl)C(N)C1  13.7
C=CC1CCC1.c1cc[nH]c1>>C=C[C@H]1CC[C@H]1[C@H]1C=CCN1  4.4